Calculated reactions (gas phase, electronic energies)

From CO[C@H]1C[C@H]2CO[C@H]21

| product | barrier (kcal/mol) |
|---|---|
| C=CCC(C=O)OC | 37.5 ± 2.0 |
| C=O.COC1C=CC1 | 69.3 ± 0.4 |